Calculated relative energies of isomers, kJ/mol (gas phase, no zero-point energy; best shapes found; ±2 kJ/mol)

isomer,energy
[CH]N1CCCC1[SiH2]F,0
FC1N=CCCC[SiH2]1,35
F[C@H]1[SiH2][C@@H]2CCCN12,86
FC1[SiH-]C2CCC[NH+]12,221

isomer,energy
C=NCCC(C)(O)C([SiH3])=S,0
C[C@]1(O)[C@H]2CN2CS[C@H]1[SiH3],12
C/C(O)=C(\[SiH3])SCN1CC1,35